Calculated relative energies of isomers, kcal/mol (gas phase, no zero-point energy; best shapes found; ±0.7 kcal/mol)

CO/C(C)=C\C=N  0
CO/C(C)=C/C=N  0
COC1(C)C=CN1  18

C[C@H](S)C[C@@](C)(N=N)OC=O  0
C/C(CC(C)S)=N/NOC=O  26
C[C@H]([S-])C[C@@](C)([NH+]=N)OC=O  26

C[C@H]1N[C@@](C)(CF)[C@H](C)O1  0
C=CN[C@@](C)(CF)[C@H](C)O  15
C=CO[C@@H](C)[C@@](C)(N)CF  17

CCCB=O  0
CC(C)B=O  1
C=CCBO  22
CC1CB1O  39

O/[NH+]=C\Cc1ccncc1  0
[OH2+]/N=C\Cc1ccncc1  22
O/N=C\CC1=CC=[N+]=CC1  25

C=C(/C=N/CC=O)C(F)CS  0
O=CCC[C@]1([C@@H](F)CS)C=N1  18
C=CO/N=C/[C@H]1CSC[C@H]1F  21
C=CON/C=C1\CSCC1F  34
C=CO/N=C/C(=C)C(F)CS  37